Lowest calculated barriers found (gas phase, electronic energies; reactants and products apart; closed-shell steps only)

CC/C(=N\C#C/C=N/C)PC

| product | barrier (kcal/mol) | reaction energy (kcal/mol) | kind |
|---|---|---|---|
| CC/C(NC#C/C=N/C)=P\C | 45.3 ± 0.8 | 3.0 ± 0.8 | [1,3] hydrogen shift |
| C/N=C/C=C=NC1(PC)CC1 | 64.2 ± 2.1 | -2.5 ± 0.8 |  |
| C=C(N=C=C(C)/C=N/C)PC | 75.2 ± 0.8 | -9.4 ± 0.8 | [1,5] shift of a group |

CCC(=O)C#CC#N

| product | barrier (kcal/mol) | reaction energy (kcal/mol) | kind |
|---|---|---|---|
| C=C.N#CC=C=C=O | 55.4 ± 0.6 | 33.3 ± 0.6 | loss of ethylene |
| C/C=C(/O)C#CC#N | 69.7 ± 0.6 | 6.2 ± 0.6 | [1,3] hydrogen shift |
| C#CC#N.CC=C=O | 75.9 ± 0.6 | 28.6 ± 0.6 |  |
| C=C.N#CC#CC=O | 88.6 ± 0.6 | 35.0 ± 0.6 | loss of ethylene |
| CC1C(=O)C1=C=C=N | 97.8 ± 0.6 | 53.7 ± 0.6 |  |
| C/C=C(/[O-])C#CC#[NH+] | 100.7 ± 0.6 | 64.9 ± 2.1 | [1,6] hydrogen shift |

CP(Cl)C(Cl)C(=O)C#CBr

| product | barrier (kcal/mol) | reaction energy (kcal/mol) | kind |
|---|---|---|---|
| C=PCl.O/C(C#CBr)=C\Cl | 44.0 ± 0.7 | 32.2 ± 0.7 |  |
| C=PCl.O/C(C#CBr)=C/Cl | 46.4 ± 0.7 | 35.5 ± 0.7 |  |
| CP(Cl)/C(Cl)=C(\O)C#CBr | 61.4 ± 0.7 | 5.8 ± 0.7 | [1,3] hydrogen shift |
| C/P=C(/Cl)C(=O)C#CBr.Cl | 61.5 ± 0.7 | 37.6 ± 0.7 | loss of hydrogen chloride |
| CC(C(=O)C#CBr)P(Cl)Cl | 65.1 ± 0.7 | -17.6 ± 0.7 |  |
| C=PC(Cl)C(=O)C#CBr.Cl | 65.4 ± 0.7 | 40.8 ± 0.7 | loss of hydrogen chloride |
| CP(Cl)C1(Cl)C(=O)/C1=C\Br | 70.4 ± 2.1 | 8.6 ± 0.7 |  |

CCOC#C/C(C)=C\Br

| product | barrier (kcal/mol) | reaction energy (kcal/mol) | kind |
|---|---|---|---|
| C/C(C=C=O)=C/Br.C=C | 32.2 ± 0.6 | -12.0 ± 0.7 | loss of ethylene |
| CCC(=C=O)/C(C)=C\Br | 63.6 ± 0.7 | -35.4 ± 0.7 | [1,3] shift of a group |
| CC(=C=C1OC1C)CBr | 78.4 ± 0.6 | 4.4 ± 0.6 |  |

C1=NOCC1.NO[C@@H]1C[C@H]1F

| product | barrier (kcal/mol) | reaction energy (kcal/mol) | kind |
|---|---|---|---|
| F[C@@H]1C[C@H]1ON[C@H]1CCON1 | 51.0 ± 0.8 | -7.5 ± 0.8 | addition |

C[C@@H](O)[C@H]1COC1=O

| product | barrier (kcal/mol) | reaction energy (kcal/mol) | kind |
|---|---|---|---|
| C=CC(C)O.O=C=O | 42.0 ± 0.4 | -11.4 ± 0.3 | retro-[2+2] cycloaddition |
| CC=O.OC1=CCO1 | 52.8 ± 0.3 | 48.9 ± 0.3 | loss of acetaldehyde |
| C[C@H]1OC(=O)[C@@H]1CO | 54.1 ± 0.3 | -0.9 ± 0.3 |  |
| C=O.CC(O)C=C=O | 63.6 ± 0.3 | 37.1 ± 0.3 | retro-[2+2] cycloaddition |
| C/C=C1\COC1=O.O | 65.8 ± 0.3 | 15.3 ± 0.3 | loss of water |
| CC(O)C(=C=O)CO | 83.9 ± 0.3 | 16.9 ± 0.3 |  |
| CC(O)C1=C(O)OC1 | 93.7 ± 0.3 | 33.3 ± 0.3 | [1,3] hydrogen shift |